Computed reactions and their energies (electronic energies, gas phase; products apart; closed-shell steps only; from a machine-learned potential)

Start: CC/C(C)=C(C)\C(C#N)=C\N
1. CC/C(C)=C(/C)C(=C=N)C=N; ΔE +112 ± 3 kJ/mol

* * *

Start: CC[N+]1([BH-](C)C2=C(O)S2)CCO1
1. C=O.C=[N+](CC)[BH-](C)C1=C(O)S1; ΔE -86 ± 4 kJ/mol

* * *

Start: CO[C@]1(C)CO[C@@H]1F
1. C=C(C)OC.O=CF; ΔE -31 ± 2 kJ/mol
2. C=C1COC1F.CO; ΔE +96 ± 2 kJ/mol
3. C=O.CO/C(C)=C\F; ΔE +82 ± 2 kJ/mol
4. CC1=COC1F.CO; ΔE +106 ± 2 kJ/mol

* * *

Start: C/C=C\N=C(\C)CN
1. CC/C=N\C(C)=C\N; ΔE 0 ± 2 kJ/mol
2. C[C@H]1C=N[C@]1(C)CN; ΔE +19 ± 2 kJ/mol
3. CC/C=N\C1(C)CN1; ΔE +56 ± 2 kJ/mol
4. CC/C=N/C(C)=C/N; ΔE -15 ± 2 kJ/mol
5. C/C=C\NC1(C)CN1; ΔE +57 ± 2 kJ/mol
6. C=C(C)N=C=CC.N; ΔE +85 ± 2 kJ/mol

* * *

Start: C=C[C@H]1CO[C@@]1(C)O
1. C=CC(CO)C(C)=O; ΔE -59 ± 1 kJ/mol
2. C/C=C/COC(C)=O; ΔE -109 ± 1 kJ/mol
3. C=C/C=C(/C)O.C=O; ΔE +53 ± 1 kJ/mol
4. C=CC=C.CC(=O)O; ΔE -55 ± 1 kJ/mol
5. C=C(O)OC/C=C/C; ΔE 0 ± 1 kJ/mol

* * *

Start: C=C([SiH3])/C=C/PO
1. OPC1C=C([SiH3])C1; ΔE +38 ± 2 kJ/mol
2. C=C([SiH3])C/C=P/O; ΔE -3 ± 2 kJ/mol
3. CC(=[SiH2])/C=C/PO; ΔE +64 ± 2 kJ/mol

* * *

Start: CC1(N)NCCO1
1. CC(=N)NCCO; ΔE -9 ± 2 kJ/mol
2. C/C(N)=N/CCO; ΔE -3 ± 2 kJ/mol
3. C/C(N)=N\CCO; ΔE +3 ± 2 kJ/mol
4. C=C(N)NCCO; ΔE +56 ± 2 kJ/mol
5. CC(=N)OCCN; ΔE +9 ± 2 kJ/mol
6. CC1=NCCO1.N; ΔE +14 ± 2 kJ/mol
7. C=C(N)OCCN; ΔE +60 ± 2 kJ/mol

* * *

Start: CCC/C(S)=C(\C)N
1. CCCC(S)C(C)=N; ΔE +5 ± 2 kJ/mol
2. CCC/C([SH2+])=C(\C)[NH-]; ΔE +234 ± 2 kJ/mol
3. C=C(N)C(=C)S.CC; ΔE +101 ± 2 kJ/mol
4. CCC=C=C(C)N.S; ΔE +152 ± 2 kJ/mol